Lowest calculated barriers found (gas phase, electronic energies; relative to separate molecules; closed-shell steps only; machine-learned potential, ±0.6 kcal/mol)

Reactant: C=C/C=C/c1ccc(N)cc1.CN
Product: CNCC/C=C/c1ccc(N)cc1
Reaction energy: -13.3 kcal/mol
Barrier: 85.1 kcal/mol

Reactant: BC.C=C/C=C/S(C)=O
Product: C=CCC(BC)S(C)=O
Reaction energy: -29.9 kcal/mol
Barrier: 6.2 kcal/mol

Reactant: BC.C=C/C=C\C(=O)O
Product: C=CCC(BC)C(=O)O
Reaction energy: -30.0 kcal/mol
Barrier: -0.5 kcal/mol

Reactant: BC.C=C/C=C\C(=O)O
Product: CBCC/C=C\C(=O)O
Reaction energy: -30.1 kcal/mol
Barrier: -0.5 kcal/mol

Reactant: BC.C=C/C=C\C(=O)O
Product: CBC/C=C\CC(=O)O
Reaction energy: -30.5 kcal/mol
Barrier: 26.2 kcal/mol

Reactant: BC.C=C/C=C\C(=O)O
Product: CBC/C=C/CC(=O)O
Reaction energy: -30.3 kcal/mol
Barrier: 47.3 kcal/mol

Reactant: BC.C=C/C=C\C(=O)O
Product: C[BH2-][O+]1[C@@H]2C=CC[C@@]21O
Reaction energy: +8.7 kcal/mol
Barrier: 59.8 kcal/mol

Reactant: BC.C=C/C=C\C#N
Product: C=CC(BC)CC#N
Reaction energy: -28.3 kcal/mol
Barrier: 7.5 kcal/mol

Reactant: BC.C=C/C=C\C#N
Product: C=C/C=C\C=N\BC
Reaction energy: -36.4 kcal/mol
Barrier: 9.6 kcal/mol

Reactant: BC.C=C/C=C\C#N
Product: CBC(C#N)/C=C\C
Reaction energy: -32.2 kcal/mol
Barrier: 22.8 kcal/mol

Reactant: BC.C=C/C=C\C#N
Product: CBC/C=C\CC#N
Reaction energy: -29.6 kcal/mol
Barrier: 24.4 kcal/mol

Reactant: BC.C=C/C=C\C#N
Product: CBC(C#N)/C=C/C
Reaction energy: -32.8 kcal/mol
Barrier: 44.9 kcal/mol

Reactant: BC.C=C/C=C\C#N
Product: CBC/C=C/CC#N
Reaction energy: -29.9 kcal/mol
Barrier: 48.4 kcal/mol

Reactant: BC.C=C/C=C\C#N
Product: C[BH2-]C1C#[N+]CC=C1
Reaction energy: +33.4 kcal/mol
Barrier: 51.2 kcal/mol

Reactant: BC.C=C/C=C/C(N)=O
Product: C=CCC(BC)C(N)=O
Reaction energy: -28.0 kcal/mol
Barrier: -3.1 kcal/mol

Reactant: BC.C=C/C=C/C(N)=O
Product: C=CC(BC)CC(N)=O
Reaction energy: -27.2 kcal/mol
Barrier: 1.1 kcal/mol

Reactant: BC.C=C/C=C/C(N)=O
Product: C[BH2-]OC(=[NH2+])C1C=CC1
Reaction energy: -9.7 kcal/mol
Barrier: 43.1 kcal/mol

Reactant: BC.C=C/C=C/C(N)=O
Product: CBC(/C=C/C)C(N)=O
Reaction energy: -33.9 kcal/mol
Barrier: 44.1 kcal/mol

Reactant: BC.C=C/C=C/N(C)C
Product: CBCC/C=C/N(C)C
Reaction energy: -28.2 kcal/mol
Barrier: -4.7 kcal/mol

Reactant: BC.C=C/C=C/N(C)C
Product: BCC(/C=C/C)N(C)C
Reaction energy: -13.7 kcal/mol
Barrier: 45.4 kcal/mol